Computed activation energies (electronic energies, gas phase; relative to separate molecules; closed-shell steps only; from a machine-learned potential)

OC1=N[C:3]1=[S:4].ON1OC(=[CH2:1])C1=[CH2:2] → OC1=N[C:3]12[CH2:2]C1=C(ON1O)[CH2:1][S:4]2 ([4+2] cycloaddition): formed C1–S4, C2–C3; Ea = 25 ± 1 kcal/mol

C=C1ON([OH:1])C1=C.OC1=[N:2][C:3]1=S → C=C1ON([O:1][C:3](=S)C(O)=[NH:2])C1=C (two become one): broken O1–H4, N2–C3; formed O1–C3, H4–N2; Ea = 31 ± 1 kcal/mol

C=C1ON(O)[C:1]1=[CH2:2].S=C1C([OH:3])=[N:4]1 → C=C1ON(O)[CH:1]1[CH2:2][N:4]1C(=S)C1=[O:3] (addition): broken O3–H5; formed C1–H5, C2–N4; Ea = 35 ± 1 kcal/mol

C=C[C@@:1]1([O:2][OH:3])[CH2:4][C@H:5]1C → C=C[C:1](=[O:2])/[CH:4]=[CH:5]/C.[OH2:3] (loss of water): broken C1–C5, O2–O3, C4–H6; formed O3–H6; Ea = 24 ± 2 kcal/mol

OO[C@:2]1(C=[CH2:1])C[C@H:3]1[CH3:4] → OO/[C:2](=C/[CH3:1])C[CH:3]=[CH2:4] (rearrangement): broken C2–C3, C4–H5; formed C1–H5; Ea = 36 ± 1 kcal/mol

C/C(C#[N:1])=C1\SCC(=N)[CH2:2]1 → CC(=C=[NH:1])C1=[CH:2]C(=N)CS1 ([1,5] hydrogen shift): broken C2–H3; formed N1–H3; Ea = 59 ± 1 kcal/mol

C/[C:1](C#N)=[C:2]1\SCC(=N)[CH2:3]1 → C[C@@:1]1(C#N)[C@@H:2]2SCC(=N)[C@H:3]12 (rearrangement): broken C3–H4; formed C1–C3, C2–H4; Ea = 67 ± 2 kcal/mol

N#C/C(=C1\CC(=N)C[S:2]1)[CH3:1] → N#CC([C-]1CC(=N)C[SH+:2]1)=[CH2:1] ([1,4] hydrogen shift): broken C1–H3; formed S2–H3; Ea = 71 ± 1 kcal/mol

C/C(C#[N:1])=C1/CC(=N)[CH2:2][S:3]1 → CC1=C=[N:1][CH2:2]C(=N)CC1=[S:3] ([1,5] shift of a group): broken C2–S3; formed N1–C2; Ea = 73 ± 2 kcal/mol

C/C(C#N)=C1\SC[C:2](=[NH:3])[CH2:1]1 → C/C(C#N)=C(\SC[C:2]#[N:3])[CH3:1] (rearrangement): broken C1–C2, N3–H4; formed C1–H4; Ea = 96 ± 1 kcal/mol

C/[C:1]([C:2]#N)=[C:3]1\SCC(=[NH:5])[CH2:4]1 → C[C:1]#[C:3]SCC(=[CH2:4])[NH:5][C:2]#N (rearrangement): broken C1–C2, C3–C4; formed C2–N5; Ea = 119 ± 1 kcal/mol

C[C@@H:1]1/C(=[N:2]\O)[C@H:3]1O → C/[CH:1]=C1\[N:2](O)[CH:3]1O ([1,3] shift of a group): broken C1–C3; formed N2–C3; Ea = 29 ± 2 kcal/mol

C/[C:3](Br)=[CH:4]/O.n1[n:1]o[nH]o[nH:2]1 → C[C@@H:3](Br)[C@H:4](O)[n:1]1n[n:2]o[nH]o1 (addition): broken N2–H5; formed N1–C4, H5–C3; Ea = 30 ± 1 kcal/mol

CC[C@H:1](N)[C@@H:2]([OH:3])/[N:4]=[N:5]/C → CC[CH:1](N)[N:4]([CH:2]=[O:3])[NH:5]C (rearrangement): broken C1–C2, O3–H6; formed C1–N4, N5–H6; Ea = 35 ± 1 kcal/mol

CC[C@H:1]([NH2:2])[C@@H:3](O)/N=[N:4]/C → CC[CH:1]=[NH:2].C[NH:4]/N=[CH:3]\O (fragmentation): broken C1–C3, N2–H5; formed N4–H5; Ea = 42 ± 1 kcal/mol

C[CH2:1][C@H:2](N)[C@@H:3](O)/N=[N:4]/C → C/[CH:1]=[CH:2]\N.C[NH:4]/N=[CH:3]\O (fragmentation): broken C1–H5, C2–C3; formed N4–H5; Ea = 46 ± 1 kcal/mol

CC[C@H](N)[C@@H](O)/[N:1]=N/[CH3:2] → CC[C@H](N)[C@@H](O)[NH:1]N=[CH2:2] ([1,3] hydrogen shift): broken C2–H3; formed N1–H3; Ea = 67 ± 1 kcal/mol

CC[C@H:1](N)[C@H:2](/N=N/C)[OH:3] → CC/[C:1](N)=[CH:2]\N=N\C.[OH2:3] (loss of water): broken C1–H4, C2–O3; formed O3–H4; Ea = 79 ± 1 kcal/mol

CC[C@H](N)[C@H:1](/N=N/[CH3:3])[OH:2] → CCC(N)/[CH:1]=N/N=[CH2:3].[OH2:2] (loss of water): broken C1–O2, C3–H4; formed O2–H4; Ea = 86 ± 1 kcal/mol